Reactions found by calculation (electronic energies, gas phase; reactants and products apart; closed-shell steps only; machine-learned potential)

reactant: N[C@@H]1[C@@H:1](O)[S:2][C@:3]1(SCF)[Cl:4]
product: N[C@H]([C@H:1](O)[Cl:4])[C:3](SCF)=[S:2]
bonds: broken C1-S2, C3-Cl4; formed C1-Cl4
reaction energy: -8.1 ± 0.7 kcal/mol
barrier: 38.1 ± 0.7 kcal/mol

reactant: N[C@H]1[C@](Cl)(SCF)[S:3][C@@H:1]1[OH:2]
product: N[C@@H]([C@](Cl)(SCF)[SH:3])[CH:1]=[O:2]
bonds: broken C1-S3, O2-H4; formed S3-H4
reaction energy: 1.8 ± 0.7 kcal/mol
barrier: 43.1 ± 0.7 kcal/mol

reactant: N[C@H:1]1[C@](Cl)(SCF)S[C@@H:2]1[OH:3]
product: N[C:1]1=[CH:2]SC1(Cl)SCF.[OH2:3]
bonds: broken C1-H4, C2-O3; formed O3-H4
reaction energy: 16.3 ± 0.7 kcal/mol
barrier: 75.7 ± 0.7 kcal/mol

---

reactant: CC[C:1](CC)([CH3:2])[CH2:3]C=[O:4]
product: C(=[CH2:3])[OH:4].CC[C:1](CC)=[CH2:2]
bonds: broken C1-C3, C2-H5; formed O4-H5
reaction energy: 30.4 ± 0.4 kcal/mol
barrier: 59.9 ± 0.4 kcal/mol

reactant: CCC(C)(CC)[CH2:1]C=[O:2]
product: CCC(C)(CC)/[CH:1]=C/[OH:2]
bonds: broken C1-H3; formed O2-H3
reaction energy: 7.3 ± 0.4 kcal/mol
barrier: 69.8 ± 0.4 kcal/mol

reactant: CC[C:1](C)(CC)[CH2:2][CH:3]=O
product: CC[CH:1](C)CC.O=[C:3]=[CH2:2]
bonds: broken C1-C2, C3-H4; formed C1-H4
reaction energy: 21.1 ± 0.4 kcal/mol
barrier: 78.4 ± 0.4 kcal/mol

reactant: CCC(C)(C[CH3:1])C[CH:2]=[O:3]
product: CC[C@@]1(C)C[CH2:1][C@H:2]([OH:3])C1
bonds: broken C1-H4; formed C1-C2, O3-H4
reaction energy: -7.1 ± 0.4 kcal/mol
barrier: 79.0 ± 0.4 kcal/mol

reactant: CC[C:1](C)([CH2:2]C)[CH2:3]C=O
product: CC/[C:1](C)=[CH:3]/C=O.C[CH3:2]
bonds: broken C1-C2, C3-H4; formed C2-H4
reaction energy: 16.9 ± 0.4 kcal/mol
barrier: 96.0 ± 0.4 kcal/mol

---

reactant: OC(=[O:1])[O:2][C:3]1(F)[CH2:4][S:5]1
product: OC([O:1][CH2:4][C:3](F)=[S:5])=[O:2]
bonds: broken O2-C3, C4-S5; formed O1-C4
reaction energy: -5.6 ± 0.6 kcal/mol
barrier: 36.8 ± 0.6 kcal/mol

reactant: O=[C:1](O)[O:2][C:3]1(F)C[S:4]1
product: O=[C:1](O)[S:4]C[C:3](F)=[O:2]
bonds: broken C1-O2, C3-S4; formed C1-S4
reaction energy: -23.7 ± 0.6 kcal/mol
barrier: 38.9 ± 0.6 kcal/mol

reactant: O=[C:1]([OH:2])[O:3]C1(F)CS1
product: FC1([OH:3])CS1.O=[C:1]=[O:2]
bonds: broken C1-O3, O2-H4; formed O3-H4
reaction energy: -7.2 ± 0.6 kcal/mol
barrier: 41.1 ± 0.6 kcal/mol

reactant: OC(=[O:1])[O:2][C:3]1(F)[CH2:4][S:5]1
product: OC([O:1][S:5][C:3](F)=[CH2:4])=[O:2]
bonds: broken O2-C3, C4-S5; formed O1-S5
reaction energy: 15.4 ± 0.6 kcal/mol
barrier: 52.4 ± 0.6 kcal/mol

reactant: OC(=[O:1])[O:2][C:3]1(F)S[CH2:4]1
product: F[C:3]1=[CH:4]S1.OC([OH:1])=[O:2]
bonds: broken O2-C3, C4-H5; formed O1-H5
reaction energy: 53.5 ± 0.6 kcal/mol
barrier: 61.6 ± 0.6 kcal/mol

reactant: O=C(O)O[C:1]1([F:2])[CH2:3][S:4]1
product: O=C(O)O[C:1]([CH2:3][F:2])=[S:4]
bonds: broken C1-F2, C3-S4; formed F2-C3
reaction energy: 0.7 ± 0.6 kcal/mol
barrier: 68.1 ± 0.6 kcal/mol

---

reactant: C[C:4]1=C[CH:3]([S:2][CH3:1])CC(=O)S1
product: C[CH:4]1C=[CH:3]CC(=O)S1.[CH2:1]=[S:2]
bonds: broken C1-H5, S2-C3; formed C4-H5
reaction energy: 30.9 ± 0.7 kcal/mol
barrier: 47.6 ± 0.7 kcal/mol

reactant: CS[CH:1]1C=C(C)[S:2][C:3](=O)[CH2:4]1
product: CS/[CH:1]=C/C(C)=[S:2].O=[C:3]=[CH2:4]
bonds: broken C1-C4, S2-C3
reaction energy: 45.0 ± 0.7 kcal/mol
barrier: 61.9 ± 0.7 kcal/mol

reactant: CSC1C=C(C)[S:1][C:2](=O)[CH2:3]1
product: CSC(/C=C(/C)[SH:1])[CH:3]=[C:2]=O
bonds: broken S1-C2, C3-H4; formed S1-H4
reaction energy: 30.7 ± 0.7 kcal/mol
barrier: 62.3 ± 0.7 kcal/mol

reactant: CS[CH:1]1C=C(C)[S:2][C:3](=O)C1
product: CS/[C:1](=C/C(C)=[S:2])C[CH:3]=O
bonds: broken C1-H4, S2-C3; formed C3-H4
reaction energy: 23.5 ± 0.7 kcal/mol
barrier: 62.8 ± 0.8 kcal/mol

reactant: CSC1[CH:1]=C(C)[S:2][C:3](=O)[CH2:4]1
product: CSC([CH2:1]C(C)=[S:2])[CH:4]=[C:3]=O
bonds: broken S2-C3, C4-H5; formed C1-H5
reaction energy: 28.5 ± 0.7 kcal/mol
barrier: 66.7 ± 0.7 kcal/mol

reactant: CSC1C=C(C)SC(=[O:1])[CH2:2]1
product: CSC1C=C(C)SC([OH:1])=[CH:2]1
bonds: broken C2-H3; formed O1-H3
reaction energy: 13.7 ± 0.7 kcal/mol
barrier: 71.1 ± 0.7 kcal/mol

---

reactant: CO[C@H]1C[C@H:3]([CH3:4])[C@@:2]1(C#[CH:1])OC
product: COC(C[CH:3]=[CH2:4])[C:2](=C=[CH2:1])OC
bonds: broken C2-C3, C4-H5; formed C1-H5
reaction energy: -3.0 ± 0.4 kcal/mol
barrier: 43.0 ± 0.4 kcal/mol

reactant: CO[C@H]1C[C@H](C)[C@@:2]1(C#[CH:1])[O:3][CH3:4]
product: CO[C@H]1C[C@H](C)[C:2]1=C=[CH2:1].[O:3]=[CH2:4]
bonds: broken C2-O3, C4-H5; formed C1-H5
reaction energy: 10.0 ± 0.5 kcal/mol
barrier: 50.6 ± 0.5 kcal/mol

reactant: C#C[C@@:1]1(OC)[C@@H:2](C)[CH2:3][C@@H:4]1OC
product: C#C/[C:1](OC)=[CH:2]\C.CO[CH:4]=[CH2:3]
bonds: broken C1-C4, C2-C3
reaction energy: 15.8 ± 0.4 kcal/mol
barrier: 71.3 ± 2.0 kcal/mol

reactant: C#C[C@:1]1([O:2][CH3:3])[C@@H](OC)C[C@@H:4]1C
product: C#C[C:1](C(C[CH:4](C)[CH3:3])OC)=[O:2]
bonds: broken C1-C4, O2-C3; formed C3-C4
reaction energy: -21.7 ± 0.4 kcal/mol
barrier: 86.4 ± 2.1 kcal/mol

---

reactant: C=N[C:2](N=O)=[O:3].CC(Cl)CO[OH:1]
product: C=N[C@:2](N=O)([O:1]OC[C@H](C)Cl)[OH:3]
bonds: broken O1-H4; formed O1-C2, H4-O3
reaction energy: -18.1 ± 2.2 kcal/mol
barrier: 31.2 ± 2.2 kcal/mol

reactant: C=NC(N=[O:3])=[O:2].C[CH:1](Cl)COO
product: C=N/C(=N/[O:3][C:1](C)(Cl)COO)[OH:2]
bonds: broken C1-H4; formed C1-O3, H4-O2
reaction energy: -34.6 ± 2.2 kcal/mol
barrier: 42.9 ± 2.2 kcal/mol

reactant: O=NC(N=[CH2:2])=[O:3].OOCC(Cl)[CH3:1]
product: O=N/C(=N/[CH2:2][CH2:1]C(Cl)COO)[OH:3]
bonds: broken C1-H4; formed C1-C2, H4-O3
reaction energy: -19.7 ± 2.2 kcal/mol
barrier: 43.2 ± 2.2 kcal/mol

reactant: CC(Cl)[CH2:1]OO.O=NC(N=[CH2:2])=[O:3]
product: C[C@H](Cl)[C@H:1](OO)[CH2:2]/N=C(/N=O)[OH:3]
bonds: broken C1-H4; formed C1-C2, H4-O3
reaction energy: -26.3 ± 2.2 kcal/mol
barrier: 45.6 ± 2.2 kcal/mol